Easiest reactions found, calculated (gas phase, no zero-point energy; closed-shell steps only; ±4 kJ/mol)

reactant: CN(C)c1ccc(-c2cccs2)s1
product: CN(C)C=C=CC(=S)c1cccs1
reaction energy: 181 kJ/mol
barrier: 314 kJ/mol